Computed reactions, easiest found (gas phase, no zero-point energy; reactants and products apart; closed-shell steps only; from a machine-learned potential)

{"reactant": "C/C=C(/CO)C(C)CS", "reactions_kj_mol": [{"product": "C/C=C(\\CC)CO.C=S", "barrier": 178, "reaction_energy": 107, "error": 3}, {"product": "CC[C@]1(CO)SC[C@H]1C", "barrier": 212, "reaction_energy": -35, "error": 9}]}
{"reactant": "O=C(Cl)C1=NS1.SN1C=C1", "reactions_kj_mol": [{"product": "[O-]/C(Cl)=C1/N2C3C(N3S)[S+]12", "barrier": -19, "reaction_energy": -85, "error": 3, "type": "[2+2] cycloaddition"}, {"product": "[O-]/C(Cl)=C1\\N2C3C(N3S)[S+]12", "barrier": -17, "reaction_energy": -103, "error": 4, "type": "[2+2] cycloaddition"}, {"product": "SN1[C@H]2OC(Cl)=C3SN3[C@H]21", "barrier": 11, "reaction_energy": -185, "error": 3, "type": "[4+2] cycloaddition"}, {"product": "O=C(Cl)C1=NSC2[CH-][N+]12S", "barrier": 61, "reaction_energy": -183, "error": 3}]}
{"reactant": "OCNCC#CCl", "reactions_kj_mol": [{"product": "C=C=CCl.N=CO", "barrier": 167, "reaction_energy": -14, "error": 2}, {"product": "C=O.NCC#CCl", "barrier": 180, "reaction_energy": 73, "error": 2, "type": "loss of formaldehyde"}, {"product": "Cl/C=C1\\CNCO1", "barrier": 222, "reaction_energy": -136, "error": 2}, {"product": "C=NCC#CCl.O", "barrier": 243, "reaction_energy": 56, "error": 2, "type": "loss of water"}, {"product": "ClC1=CCNCO1", "barrier": 326, "reaction_energy": -151, "error": 2}]}
{"reactant": "COC1=C(C)CN(N)C(=N)C1", "reactions_kj_mol": [{"product": "COC1=C(C)CN(N)[C@H]2N[C@@H]12", "barrier": 348, "reaction_energy": 131, "error": 9}]}
{"reactant": "C=C(Cl)CO", "reactions_kj_mol": [{"product": "CC(Cl)C=O", "barrier": 286, "reaction_energy": -48, "error": 1}, {"product": "CC1(Cl)CO1", "barrier": 302, "reaction_energy": 31, "error": 2}, {"product": "C=C1CO1.Cl", "barrier": 304, "reaction_energy": 151, "error": 2, "type": "loss of hydrogen chloride"}, {"product": "C=C=CO.Cl", "barrier": 304, "reaction_energy": 126, "error": 2, "type": "loss of hydrogen chloride"}, {"product": "C=CC=O.Cl", "barrier": 305, "reaction_energy": 22, "error": 2, "type": "loss of hydrogen chloride"}, {"product": "C/C(Cl)=C/O", "barrier": 305, "reaction_energy": -32, "error": 2, "type": "[1,3] hydrogen shift"}, {"product": "C#CCO.Cl", "barrier": 311, "reaction_energy": 138, "error": 2, "type": "loss of hydrogen chloride"}, {"product": "C=C(Cl)C=O.[H][H]", "barrier": 399, "reaction_energy": 103, "error": 2, "type": "loss of hydrogen"}]}
{"reactant": "O=C1C=CCOC1=O", "reactions_kj_mol": [{"product": "O=C1C=CCO1.[C-]#[O+]", "barrier": 222, "reaction_energy": -25, "error": 1, "type": "loss of carbon monoxide"}, {"product": "C=CC1OC(=O)C1=O", "barrier": 279, "reaction_energy": 68, "error": 1, "type": "[3,3] sigmatropic shift"}, {"product": "O=C/C=C\\C(=O)C=O", "barrier": 313, "reaction_energy": 87, "error": 1}, {"product": "O=c1occcc1O", "barrier": 359, "reaction_energy": -54, "error": 1, "type": "[1,5] hydrogen shift"}, {"product": "O=C1OCC2C=C1O2", "barrier": 363, "reaction_energy": 291, "error": 2, "type": "ring closure (ring of 4)"}]}